[R]C=C=O with hydrogen cyanide ([2+2] cycloaddition): calculated barriers for 7 substituents R (electronic energies, gas phase; relative to separate molecules; lowest routes found; from a machine-learned potential, ±0.6 kcal/mol)

R = trimethylsilyl: C#N.C[Si](C)(C)C=C=O → C[Si](C)(C)C1C=NC1=O

R,barrier / kcal/mol,reaction energy / kcal/mol
H,40.4,-6.9
trifluoromethoxy,34.1,-19.4
trimethylsilyl,45.0,-1.2
mercapto,36.8,-8.1
carbamoyl,43.0,-5.4
trifluoromethyl,39.9,-7.0
chloromethyl,41.2,-8.8